Computed reactions and their energies (gas phase, electronic energies; products apart; closed-shell steps only)

Start: C=CCCN(C)C(C)NC
- C=CCCNC.C=CNC: reaction energy 72 ± 3 kJ/mol
- C=CCC/N=C\C.CNC: reaction energy 67 ± 3 kJ/mol  (loss of dimethylamine)
- CNC1(C)CCCCN1C: reaction energy -79 ± 3 kJ/mol

Start: C[C@@](O)(CN)[C@H](O)F
- CC(O)(C=O)CN.F: reaction energy 50 ± 2 kJ/mol  (loss of hydrogen fluoride)
- C=C(CN)C(O)F.O: reaction energy 72 ± 2 kJ/mol  (loss of water)
- C/C(=C\N)C(O)F.O: reaction energy 59 ± 2 kJ/mol  (loss of water)
- CC(O)CN.O=CF: reaction energy 53 ± 2 kJ/mol
- C/C(CN)=C(\O)F.O: reaction energy 93 ± 2 kJ/mol  (loss of water)
- C.NCC(=O)C(O)F: reaction energy 64 ± 2 kJ/mol  (loss of methane)
- CC(=O)C(O)F.CN: reaction energy 79 ± 2 kJ/mol  (loss of methylamine)

Start: CC(=O)C(=O)C(C)(N)O
- CC(=O)C(C)(O)C(=N)O: reaction energy -33 ± 3 kJ/mol
- CC(=O)C(=O)C(C)=O.N: reaction energy 64 ± 3 kJ/mol  (loss of ammonia)
- CC(=O)[C@@]1(O)O[C@@]1(C)N: reaction energy 62 ± 3 kJ/mol
- CC(=N)C(=O)C(C)=O.O: reaction energy 68 ± 3 kJ/mol  (loss of water)
- CC(=O)[C@@]1(O)C[C@@]1(N)O: reaction energy 62 ± 3 kJ/mol
- C=C(N)O.CC(=O)C=O: reaction energy 118 ± 3 kJ/mol
- C.CC(=O)C(=O)C(=N)O: reaction energy 64 ± 3 kJ/mol  (loss of methane)

Start: SC1C=C=NSN1
- N#C/C=C\S.N=S: reaction energy -16 ± 9 kJ/mol  (retro-[4+2] cycloaddition)
- N#CCC([S-])[NH+]=S: reaction energy -67 ± 9 kJ/mol
- C#CN=S.N=CS: reaction energy 148 ± 9 kJ/mol  (retro-[4+2] cycloaddition)

Start: C[C@@]1(Br)C[C@@]2(F)C(=O)[C@H]21
- C=C(Br)CC1(F)C=C1O: reaction energy 34 ± 3 kJ/mol

Start: CCC(=O)/C=C(\F)OC#N
- CCC(=O)C#CF.N=C=O: reaction energy 86 ± 3 kJ/mol  (loss of isocyanic acid)
- CCC(O)=C=C(F)OC#N: reaction energy 101 ± 3 kJ/mol  ([1,3] hydrogen shift)
- C=C.N#COC(F)C=C=O: reaction energy 116 ± 3 kJ/mol  (loss of ethylene)

Start: C#CC(N)(F)NCN
- C#CC(=N)NCN.F: reaction energy 16 ± 2 kJ/mol  (loss of hydrogen fluoride)
- C#C/C(N)=N/CN.F: reaction energy 20 ± 2 kJ/mol  (loss of hydrogen fluoride)
- NCNC(N)=C=CF: reaction energy 7 ± 2 kJ/mol  ([1,3] shift of a group)
- C#C/C(N)=N\CN.F: reaction energy 18 ± 2 kJ/mol  (loss of hydrogen fluoride)
- NCNC1(F)[C-]=C[NH2+]1: reaction energy 237 ± 2 kJ/mol  (ring closure (ring of 4))

Start: C[C@@H](OF)[C@@H](F)N(N)N(C)P
- CC(=O)C(F)N(N)N(C)P.F: reaction energy -306 ± 3 kJ/mol  (loss of hydrogen fluoride)
- C[C@@H](F)O[C@@H](F)N(N)N(C)P: reaction energy -338 ± 3 kJ/mol
- CNP.C[C@@H](OF)[C@@H](F)N=N: reaction energy -1 ± 3 kJ/mol